Calculated reactions (electronic energies, gas phase; relative to separate molecules; closed-shell steps only)

# CC=C=C(C)O.CP(C)C(S)Cl
1. C/C=C\C(C)=O.CP(C)C(S)Cl; barrier 74 ± 4 kJ/mol
2. C/C=C(\S[C@@H](Cl)P(C)C)[C@H](C)O; barrier 195 ± 4 kJ/mol

# N#CC1=C(Cl)N2CC2O1
1. N#C[C-]1[O+]=CCN=C1Cl; barrier 49 ± 3 kJ/mol

# CNCC1=C(F)CNC1
1. CNCC1=CC(F)NC1; barrier 312 ± 3 kJ/mol
2. C=NC/C(=C/F)CNC; barrier 371 ± 3 kJ/mol

# CC#CN(C)C(=O)F
1. CC#C/N=C(\F)OC; barrier 318 ± 2 kJ/mol
2. C=C=C=NC.O=CF; barrier 399 ± 2 kJ/mol

# C#C[C@@H]1N[C@@]1(C=S)N=S
1. C#C/C=[NH+]\C(C=S)=N/[S-]; barrier 50 ± 9 kJ/mol

# CCN(CO)C(Cl)NC
1. CCN(/C=[NH+]/C)CO.[Cl-]; barrier 22 ± 3 kJ/mol
2. C=O.CCNC(Cl)NC; barrier 203 ± 3 kJ/mol

# C=C(C)n1[nH]o[nH]oc1=O
1. C=C(C)N=N.N=O.O=C=O; barrier 36 ± 3 kJ/mol
2. CC1=NC(=O)ONC1.N=O; barrier 184 ± 9 kJ/mol
3. C#CC.Oc1n[nH]o[nH]o1; barrier 274 ± 3 kJ/mol

# FCNC(F)=C=C=S
1. FC/N=C(\F)C=C=S; barrier 194 ± 2 kJ/mol
2. F.FCN=C=C=C=S; barrier 205 ± 2 kJ/mol
3. C=NC(F)=C=C=S.F; barrier 247 ± 3 kJ/mol
4. FCNC#CC(F)=S; barrier 273 ± 2 kJ/mol
5. N=C(F)C(=C=S)CF; barrier 302 ± 2 kJ/mol

# C[C@@]12CNO[C@]1(OC#N)C2
1. C=C1ONCC1(C)N=C=O; barrier 147 ± 3 kJ/mol
2. CC1(CNO)C=C1OC#N; barrier 343 ± 3 kJ/mol
3. C[C@@]12CN3O[C@@]1(C2)OC3=N; barrier 361 ± 3 kJ/mol
4. C=NO[C@]1(OC#N)C[C@H]1C; barrier 467 ± 3 kJ/mol

# C=CC=C(N)N.CON(C)O
1. CN(O)OCC/C=C\C(N)N; barrier 283 ± 9 kJ/mol
2. C=CC(CN(O)OC)C(N)N; barrier 449 ± 3 kJ/mol

# COSC.C[Si]1(S)CCC1
1. CO[Si](C)(S)CCCSC; barrier 102 ± 3 kJ/mol
2. CCC[Si](C)([S-])[S+](C)OC; barrier 155 ± 3 kJ/mol

# C/C(=C/C(C)Cl)NN
1. C/C=C\C(C)=[NH+]\N.[Cl-]; barrier 61 ± 2 kJ/mol
2. C.CC(/C=C/Cl)=N\N; barrier 285 ± 2 kJ/mol